Computed reactant, transition state and product (gas phase, electronic energies; from a machine-learned potential, ±2 kJ/mol)

C=C=C1CCO/C1=N/O → C=CC1=C(N=O)OCC1 ([1,5] hydrogen shift)

Reactant (Å):
C -0.934 -2.521 0.353
C -0.539 -1.292 0.143
C -0.133 -0.071 -0.110
C 0.237 0.481 -1.469
C 1.122 1.655 -1.068
O 0.597 2.109 0.183
C 0.076 1.035 0.846
N -0.144 1.169 2.095
O -0.728 0.083 2.731
H -0.219 -3.302 0.577
H -1.981 -2.786 0.316
H -0.658 0.833 -1.981
H 0.743 -0.248 -2.096
H 2.158 1.337 -0.927
H 1.087 2.491 -1.758
H -0.841 -0.640 2.096

Transition state (Å), 116 kJ/mol above it:
C -0.921 -2.441 0.275
C -0.777 -1.132 0.502
C -0.033 -0.062 0.070
C 0.315 0.401 -1.321
C 1.238 1.582 -1.004
O 0.846 2.064 0.298
C 0.200 1.046 0.914
N -0.488 1.270 2.013
O -1.010 0.197 2.550
H -0.129 -3.023 -0.180
H -1.795 -2.974 0.621
H -0.582 0.718 -1.855
H 0.806 -0.376 -1.903
H 2.280 1.265 -0.949
H 1.145 2.412 -1.697
H -1.248 -0.617 1.598

Product (Å), at 0 kJ/mol:
C -1.179 -2.171 -0.251
C -0.953 -1.157 0.602
C -0.152 -0.013 0.251
C 0.473 0.201 -1.106
C 1.353 1.428 -0.854
O 0.844 2.051 0.342
C 0.108 1.105 0.977
N -0.331 1.546 2.248
O -0.855 0.677 2.932
H -0.752 -2.186 -1.243
H -1.800 -3.005 0.035
H -0.302 0.384 -1.853
H 1.060 -0.655 -1.435
H 2.386 1.138 -0.659
H 1.327 2.169 -1.646
H -1.385 -1.176 1.591

Changing bonds at start, saddle and product (Å; atoms numbered as listed): O9-H16 0.97, 1.28, 2.35; C2-H16 2.08, 1.30, 1.08


N=CCOCC=O → NC1COC=CO1

Reactant (Å):
N -0.260 -1.136 -1.856
C -1.110 -1.114 -0.911
C -1.208 0.013 0.076
O -0.372 1.111 -0.183
C 0.986 0.887 0.063
C 1.360 0.762 1.517
O 0.586 0.759 2.440
H -0.369 -1.983 -2.408
H -1.835 -1.915 -0.738
H -2.229 0.398 0.047
H -1.051 -0.384 1.084
H 1.529 1.746 -0.337
H 1.363 0.006 -0.468
H 2.450 0.663 1.685

Transition state (Å), 141 kJ/mol above it:
N -0.036 -0.950 -1.242
C -0.920 -0.901 -0.294
C -1.405 0.452 0.082
O -0.402 1.453 -0.099
C 0.927 1.049 -0.002
C 1.318 0.121 0.976
O 0.504 -0.606 1.586
H 0.360 -1.871 -1.395
H -1.298 -1.785 0.203
H -2.223 0.737 -0.583
H -1.754 0.442 1.111
H 1.601 1.802 -0.382
H 0.766 -0.061 -0.991
H 2.401 -0.067 1.039

Product (Å), at -49 kJ/mol:
N -0.307 -1.155 -1.353
C -0.617 -0.879 0.012
C -1.205 0.516 0.133
O -0.260 1.477 -0.321
C 0.955 1.285 0.284
C 1.303 0.136 0.871
O 0.511 -0.977 0.905
H 0.187 -2.031 -1.439
H -1.315 -1.624 0.386
H -2.085 0.619 -0.495
H -1.455 0.716 1.176
H 1.612 2.136 0.234
H 0.266 -0.420 -1.747
H 2.251 0.013 1.366

Changing bonds at start, saddle and product (Å; atoms numbered as listed): C5-H13 1.10, 1.50, 2.74; N1-H13 2.42, 1.22, 1.01; C2-O7 4.20, 2.38, 1.44